Lowest calculated barriers found (electronic energies, gas phase; reactants and products apart; closed-shell steps only; machine-learned potential)

C/C=C(\O)[SiH](C)O

| product | barrier (kJ/mol) | reaction energy (kJ/mol) |
|---|---|---|
| CC[C@]1(O)O[Si@H]1C | 233 ± 2 | 116 ± 2 |
| C/C=C\[Si](C)(O)O | 253 ± 2 | -180 ± 2 |
| C/C=C1\O[Si]1(C)O.[H][H] | 271 ± 2 | 93 ± 2 |
| CCC(=O)[SiH](C)O | 276 ± 2 | -22 ± 2 |
| C/C(=C\O)[SiH](C)O | 304 ± 2 | -7 ± 2 |
| CC=C=[Si](C)O.O | 357 ± 2 | 188 ± 2 |

* * *

C1OCSCP1.CC/C=N/C

| product | barrier (kJ/mol) | reaction energy (kJ/mol) |
|---|---|---|
| CCCN(C)P1COCSC1 | 267 ± 3 | -92 ± 3 |

* * *

C1COC2(CSS2)N1

| product | barrier (kJ/mol) | reaction energy (kJ/mol) |
|---|---|---|
| SSCC1=NCCO1 | 42 ± 2 | -45 ± 3 |
| OCC/N=C1/CSS1 | 253 ± 3 | 13 ± 3 |

* * *

C[C@H]1CC[C@H]2C[C@]21C

| product | barrier (kJ/mol) | reaction energy (kJ/mol) |
|---|---|---|
| C=C1CC[C@H](C)[C@@H]1C | 297 ± 9 | -14 ± 1 |
| C=C1CCCCC1C | 342 ± 8 | -34 ± 1 |
| CC1=C(C)C(C)CC1 | 415 ± 1 | -37 ± 1 |

* * *

C[C@]1(NN)OC=CC[C@H]1F

| product | barrier (kJ/mol) | reaction energy (kJ/mol) |
|---|---|---|
| C/C(=N\N)C(F)CCC=O | 138 ± 3 | -14 ± 3 |
| C/C(=C/F)NN.C=CC=O | 187 ± 3 | 144 ± 3 |
| C/C(=N\N)C(F)C/C=C\O | 188 ± 3 | 1 ± 3 |
| C/C(=N/N)C(F)C/C=C\O | 226 ± 3 | 26 ± 3 |
| CC1(NN)C=CC=CO1.F | 285 ± 3 | 37 ± 3 |

* * *

CN1OC(=O)CCC1=O

| product | barrier (kJ/mol) | reaction energy (kJ/mol) |
|---|---|---|
| C=NC(=O)CCC(=O)O | 213 ± 3 | -111 ± 3 |
| CN1OC(=O)CC=C1O | 286 ± 3 | 92 ± 3 |
| CN(O)C(=O)CC=C=O | 304 ± 3 | 121 ± 3 |
| CN1OC(O)=CCC1=O | 308 ± 3 | 90 ± 3 |
| CN1O[C@]2(O)C[C@@H]2C1=O | 389 ± 3 | 138 ± 3 |

* * *

C=CN=C.N#CC/C=N\O

| product | barrier (kJ/mol) | reaction energy (kJ/mol) |
|---|---|---|
| C/C=N/C/C(CC#N)=N/O | 267 ± 3 | -126 ± 3 |

* * *

CCNC(S)C(C)=O

| product | barrier (kJ/mol) | reaction energy (kJ/mol) |
|---|---|---|
| CC[NH2+]C([S-])C(C)=O | 133 ± 2 | 50 ± 2 |
| CCN[C@H]1S[C@@]1(C)O | 145 ± 2 | 28 ± 2 |
| CCN[C@H]1O[C@@]1(C)S | 172 ± 2 | 90 ± 2 |
| CC/N=C/C(C)=O.S | 174 ± 2 | 64 ± 2 |
| C.CCNC1SC1=O | 295 ± 2 | 85 ± 2 |
| CCN/C(S)=C(\C)O | 305 ± 2 | 30 ± 2 |